Loss of hydrogen bromide, calculated barrier and reaction energy (gas phase, no zero-point energy; products apart; from a machine-learned potential, ±3 kJ/mol)

barrier, reaction energy in kJ/mol
C/C=C/C(C)(Br)C(C)C | Br.C=C(/C=C/C)C(C)C | 166 | +81
CCC/C(C)=C(\O)CBr | Br.C=C(O)/C(C)=C/CC | 196 | +71
O=C[C@](Cl)(CS)N[C@H](S)Br | Br.O=CC(Cl)(CS)/N=C/S | 141 | +48
CPC(O)(Br)C(=C=O)CO | Br.CPC(=O)C(=C=O)CO | 51 | +14
CCC/C(C)=C(\O)CBr | Br.C=C(O)C(=C)CCC | 162 | +77
CC(C)(S)C(=C=S)C(C)(S)Br | Br.CC(=S)C(=C=S)C(C)(C)S | 96 | +17